Dissociation: 5 computed examples (gas phase, no zero-point energy; products in contact; closed-shell steps only; machine-learned potential)

barrier, reaction energy in kcal/mol
CNC(CO)SC#CC[SiH3] | C/[NH+]=C/CO.[SiH3]CC#C[S-] | 28.4 ± 0.7 | 18.8 ± 0.7
C/C=C(/NO)N(C)CCC | CC=C=[N+](C)CCC.[NH-]O | 80.7 ± 2.1 | 76.0 ± 2.1
COC(N)SC#N | COC=[NH2+].N#C[S-] | 11.0 ± 0.5 | 7.3 ± 0.5
C=CC1=C(C)[C@@H](Cl)C[C@@]1(N)Br | C=CC1=C(C)C(Cl)CC1=[NH2+].[Br-] | 16.1 ± 0.8 | 4.4 ± 0.8
COCC1=CC(SC)=C=N1 | C=C1C=C(SC)C#[N+]1.C[O-] | 35.8 ± 2.2 | 31.7 ± 2.2